Computed barriers and reaction energies (gas phase, electronic energies; relative to separate molecules; machine-learned potential, ±0.6 kcal/mol)

reactant: C[S+](C)[CH2-:2].O=[C:1]=CCCl
product: C[S+](C)[CH2:2]/[C:1]([O-])=C/CCl
bonds: formed C1–C2
barrier: -3.3 kcal/mol
reaction energy: -35.5 kcal/mol